Calculated relative energies of isomers, kcal/mol (electronic energies, gas phase; best shapes found; from a machine-learned potential)

isomer,energy
C=CC(=C)CC(C)=N,0.0
C=CC(=C)C/N=C/C,7.7 ± 0.6
C=C=C1CNC(C)C1,11.3 ± 0.6
C=C=CCC(C)N=C,24.4 ± 0.6
C=C=C(CN)CC=C,25.6 ± 0.6

---

isomer,energy
CON=C=C1OC(S)=CC1C,0.0
CON=C=C1[C@@H](C(=O)S)[C@H]1C,5.0 ± 0.8
CON=C=C(O)C(C)C=C=S,10.3 ± 0.8
CO[N+]#C[C@@H]1OC([S-])=C[C@@H]1C,31.8 ± 2.1

---

isomer,energy
C1CCNSCC1,0.0
N=CCCCCS,2.2 ± 0.5
NCCCCC=S,7.1 ± 0.5
C=NSCCCC,11.2 ± 0.5
C=CCCCSN,12.0 ± 0.5

---

isomer,energy
C[Si](S)(Cl)CC=S,0.0
C[Si@]1(Cl)S[C@@H]1CS,11.3 ± 0.5
C[Si](C)(Cl)C=S=S,17.2 ± 0.5
C[Si](Cl)(C=S)CS,23.9 ± 0.5
C[Si@@]1(Cl)C[C@H]1SS,34.8 ± 0.5
C[Si]1(Cl)C[CH-][S+]1S,46.6 ± 0.5

---

isomer,energy
N#CSC(=O)PCNC(=O)Cl,0.0
N#CS/C(O)=P\CNC(=O)Cl,15.2 ± 0.8
N#CSC1(O)OC(Cl)=NCP1,23.4 ± 0.8

---

isomer,energy
CC[SiH2]CC(Br)(SC)N(C)C,0.0
CC[SiH2][C@@H](Br)[C@H](SC)N(C)C,1.5 ± 0.8
C[CH-][SiH2][N+](C)(C)C(CBr)SC,44.2 ± 0.8